Isomers by computed energy, kcal/mol (gas phase, electronic energies; best shapes found; ±2 kcal/mol)

isomer,energy
C=CCOC(=C)/C(O)=N\S,0.0
C=CCC(O)(N=S)C(C)=O,0.5
C=C1OCCCC1(O)N=S,2.3
C=C(OCCC)C(=O)N=S,10.2